Computed reactions, easiest found (electronic energies, gas phase; reactants and products apart; closed-shell steps only; from a machine-learned potential)

**C=C(S)C(C)N(C)O**
1. CC(=S)C(C)N(C)O; barrier 57 ± 1 kcal/mol; ΔE -2 ± 1 kcal/mol
2. C=NC(C)C(=C)S.O; barrier 62 ± 1 kcal/mol; ΔE -21 ± 1 kcal/mol
3. C=C(S)/C(C)=N/C.O; barrier 73 ± 1 kcal/mol; ΔE -27 ± 1 kcal/mol
4. C=C(S)N(C)C(C)O; barrier 84 ± 1 kcal/mol; ΔE -30 ± 1 kcal/mol


**C[C@H]1C[C@H](Br)C(F)=C1S**
1. Br.CC1=C(S)C(F)=CC1; barrier 32 ± 1 kcal/mol; ΔE 17 ± 1 kcal/mol
2. C[C@H]1CC=C(F)[C@]1(S)Br; barrier 36 ± 2 kcal/mol; ΔE 6 ± 1 kcal/mol
3. Br.CC1CC=C(F)C1=S; barrier 44 ± 1 kcal/mol; ΔE 14 ± 1 kcal/mol
4. C[C@H]1C[C@H](Br)C1=C=S.F; barrier 71 ± 1 kcal/mol; ΔE 37 ± 1 kcal/mol
5. CCCC(Br)C(F)=C=S; barrier 75 ± 1 kcal/mol; ΔE 30 ± 1 kcal/mol
6. C[C@@]1(F)C(S)=CC[C@@H]1Br; barrier 85 ± 2 kcal/mol; ΔE -1 ± 1 kcal/mol
7. C.FC1=C(Br)CC=C1S; barrier 85 ± 1 kcal/mol; ΔE 23 ± 1 kcal/mol


**C=NC/C=C/N.C[C@H]1N[C@H]2O[C@@H]12**
1. C=NC[C@H](CN)N1[C@H]2O[C@H]2[C@H]1C; barrier 59 ± 1 kcal/mol; ΔE -16 ± 1 kcal/mol


**Cc1ccnc(=O)o1.ClC1=CCN=C1**
1. C[C@H]1OC(=O)N=C[C@@H]1[C@@H]1N=CC=C1Cl; barrier 37 ± 1 kcal/mol; ΔE -11 ± 1 kcal/mol
2. C=C1OC(=O)N=C[C@H]1[C@@]1(Cl)C=NCC1; barrier 41 ± 1 kcal/mol; ΔE -5 ± 1 kcal/mol
3. CC1=C[C@H]2N=C(O1)O[C@]1(Cl)C=NC[C@H]21; barrier 59 ± 1 kcal/mol; ΔE 48 ± 1 kcal/mol
4. Cc1oc(=O)ncc1N1C=C(Cl)CC1; barrier 67 ± 1 kcal/mol; ΔE -8 ± 1 kcal/mol